Loss of isocyanic acid, calculated (gas phase, no zero-point energy; products apart; closed-shell steps only)

barrier, reaction energy in kJ/mol
C/C(=C/C#N)C(N)=O>>C/C=C/C#N.N=C=O  345 ± 2  69 ± 2
CCCC(Cl)(CF)N=C=O>>CCC/C(Cl)=C/F.N=C=O  309 ± 3  78 ± 3
C/C=C/CCOC#N>>C=C/C=C/C.N=C=O  152 ± 2  -46 ± 2
CSC1=C(C(N)=O)CC1>>CSC1=CCC1.N=C=O  301 ± 3  84 ± 3
O=C=NN1CNOC1CBr>>BrCC1N=CNO1.N=C=O  264 ± 9  -103 ± 3
CC(O)(C#N)C(=N)O>>CC(O)=C=N.N=C=O  210 ± 2  133 ± 2
O=C=NN1CNOC1CBr>>BrCC1=NCNO1.N=C=O  247 ± 9  -118 ± 3
NC(=O)C1(O)CSOC1=O>>N=C=O.OC1=C(O)OSC1  219 ± 3  187 ± 3
CCC(=C=N)C(=N)O>>CCC#CN.N=C=O  202 ± 2  81 ± 2
CCCC(Cl)(CF)N=C=O>>CCC/C(Cl)=C\F.N=C=O  310 ± 3  79 ± 3